[1,3] hydrogen shift: 25 computed examples (gas phase, no zero-point energy; closed-shell steps only)

(barrier, reaction energy; kJ/mol)
O=C1NN=C1F | OC1=NN=C1F | 318 ± 2 | 103 ± 2
OC1=NCCC(F)C1=S | O=C1NCCC(F)C1=S | 152 ± 3 | -33 ± 3
C=C(O)C(Br)=C(C)C | CC(=O)C(Br)=C(C)C | 240 ± 2 | -46 ± 2
C[Si@@H]1N[C@@H]2ON1C[C@H]2N=S | C[Si@@H]1N[C@@H]2O[N+]1=C[C@H]2N[S-] | 195 ± 9 | 89 ± 9
CSCC(=O)C(O)=S | CS/C=C(/O)C(O)=S | 298 ± 2 | 14 ± 2
N=C(O)CC(N)=O | NC(=O)/C=C(\N)O | 286 ± 2 | -1 ± 2
CC(C)CC(=N)O | CC(C)CC(N)=O | 143 ± 2 | -46 ± 2
NC(=O)N1CCN=N1 | N=C(O)N1CCN=N1 | 227 ± 2 | 74 ± 2
C[Si](C)(N)C=C=O | C[Si](C)([NH3+])C#C[O-] | 199 ± 2 | 140 ± 2
N#CCC(=N)O | N#C/C=C(\N)O | 274 ± 2 | 11 ± 2
C#CCC(=N)O | C#CCC(N)=O | 148 ± 2 | -49 ± 2
S=C1CCC=CNC1 | SC1=CCC=CNC1 | 248 ± 2 | 23 ± 2
C[C@@]1(NNS)C[C@@H]1N | C[C@@]1([NH2+]N[S-])C[C@@H]1N | 132 ± 2 | 83 ± 2
CS(=O)(=O)N1CCN=N1 | C=S(=O)(O)N1CCN=N1 | 282 ± 3 | 194 ± 3
N=C(O)CC1CC1 | NC(=O)CC1CC1 | 145 ± 2 | -44 ± 2
C=CC[SiH](C)NC(=C)CO[SiH3] | C=CC[SiH](C)[NH2+]C(=C)[CH-]O[SiH3] | 326 ± 3 | 255 ± 3
C#COC(C)C=N | C#CO/C(C)=C/N | 289 ± 2 | 8 ± 2
C=C(/C=C(/C)C(C)CC)NN | CCC(C)/C(C)=C\C(C)=N/N | 229 ± 3 | -49 ± 3
C/N=C(C)/C=C/C(C)(Cl)[SiH2]Cl | CNC(C)=C=CC(C)(Cl)[SiH2]Cl | 274 ± 3 | 75 ± 3
CC(=O)NCC(=N)O | C=C(O)NCC(=N)O | 297 ± 2 | 112 ± 2
CNC(=O)C1C=C1 | CNC(O)=C1C=C1 | 296 ± 2 | 162 ± 2
C[C@@H](N)C[C@H](N)N=O | C[C@@H](N)[CH-][C@H]([NH3+])N=O | 299 ± 2 | 264 ± 2
C/N=C1/CP[C@@H](C)[C@H]1N | CNC1=CP[C@@H](C)[C@H]1N | 278 ± 3 | -16 ± 3
N=C(O)CC1CO1 | NC(=O)CC1CO1 | 144 ± 2 | -54 ± 2
CCC(=O)C(C)(C)F | C/C=C(\O)C(C)(C)F | 312 ± 2 | 46 ± 2